Calculated start, saddle point and product (gas phase, no zero-point energy; from a machine-learned potential, ±0.03 eV)

C=C(OC)C(C)(C)/C(N)=C/S → C=C(OC)C(C)(C)C(=N)CS

26
reactant, positions in Å
C 2.19 -0.03 0.57
C 1.06 0.16 -0.11
O 0.81 1.23 -0.91
C 1.81 2.23 -0.97
C -0.13 -0.79 -0.14
C -0.36 -1.18 -1.61
C 0.14 -2.06 0.67
C -1.35 -0.10 0.47
N -2.58 -0.57 0.01
C -1.23 0.77 1.48
S -2.63 1.41 2.33
H 3.01 0.67 0.54
H 2.31 -0.90 1.19
H 1.42 3.00 -1.63
H 1.99 2.65 0.02
H 2.74 1.83 -1.37
H -0.66 -0.33 -2.21
H 0.56 -1.58 -2.02
H -1.12 -1.96 -1.68
H -0.76 -2.68 0.64
H 0.36 -1.83 1.70
H 0.97 -2.62 0.24
H -2.63 -0.72 -0.98
H -3.35 -0.02 0.36
H -0.25 1.02 1.86
H -2.51 2.69 1.96

26
transition state, 1.54 eV above the reactant
C 2.18 0.09 0.50
C 1.02 0.25 -0.14
O 0.68 1.33 -0.88
C 1.61 2.39 -0.91
C -0.11 -0.76 -0.17
C -0.39 -1.12 -1.63
C 0.24 -2.05 0.59
C -1.33 -0.15 0.51
N -2.56 -0.45 0.03
C -1.22 0.61 1.66
S -2.72 1.17 2.56
H 2.96 0.83 0.48
H 2.37 -0.81 1.06
H 1.16 3.17 -1.52
H 1.81 2.77 0.09
H 2.55 2.07 -1.36
H -0.74 -0.26 -2.20
H 0.53 -1.48 -2.09
H -1.13 -1.92 -1.70
H -0.62 -2.72 0.57
H 0.47 -1.84 1.63
H 1.08 -2.55 0.13
H -2.68 -0.70 -0.93
H -3.33 -0.03 0.53
H -0.26 0.72 2.14
H -1.77 1.74 1.48

26
product, 0.00 eV relative to the reactant
C 2.17 0.41 0.18
C 0.91 0.39 -0.27
O 0.28 1.44 -0.87
C 1.02 2.64 -1.00
C -0.04 -0.79 -0.22
C -0.30 -1.25 -1.65
C 0.55 -1.96 0.57
C -1.34 -0.33 0.46
N -2.50 -0.47 -0.01
C -1.16 0.30 1.83
S -2.67 0.92 2.60
H 2.80 1.28 0.09
H 2.58 -0.46 0.65
H 0.36 3.35 -1.48
H 1.33 3.01 -0.02
H 1.91 2.48 -1.62
H -0.75 -0.47 -2.25
H 0.65 -1.53 -2.11
H -0.95 -2.13 -1.66
H -0.20 -2.75 0.65
H 0.84 -1.67 1.58
H 1.42 -2.36 0.06
H -2.48 -0.91 -0.93
H -3.47 0.45 1.62
H -0.70 -0.43 2.49
H -0.45 1.13 1.74

Changing bonds at start, saddle and product (Å; atoms numbered as listed): N9–H24 1.01, 1.01, 2.11; S11–H26 1.34, 1.56, 2.39; C10–H26 2.36, 1.27, 1.09; S11–H24 2.54, 2.44, 1.34